Calculated reactions and barriers (electronic energies, gas phase; ±3 kJ/mol)

reactant: C=CC1=C(Cl)C[NH:1]C(=[NH:2])C1
product: C=CC1=C(Cl)C[N:1]=C([NH2:2])C1
bonds: broken N1–H3; formed N2–H3
barrier: 177 kJ/mol
reaction energy: -19 kJ/mol

reactant: C=CC1=C(Cl)C[NH:1][C:2](=[NH:3])C1
product: C=C/C(C[C:2]#[N:3])=C(\Cl)C[NH2:1]
bonds: broken N1–C2, N3–H4; formed N1–H4
barrier: 272 kJ/mol
reaction energy: +47 kJ/mol